Calculated reaction energies (electronic energies, gas phase; products apart; closed-shell steps only; from a machine-learned potential)

N=CC/C(=C/CN)CBr
- Br.C=C(/C=C\N)CC=N: ΔE = 12 ± 1 kcal/mol
- N=CC/C(=[C-]/C[NH3+])CBr: ΔE = 58 ± 1 kcal/mol
- NC/C=C(\CBr)C1CN1: ΔE = 16 ± 1 kcal/mol
- N=CC[C@H](CBr)[C@H]1CN1: ΔE = 12 ± 1 kcal/mol
- NC[C@H]1N=CC[C@@H]1CBr: ΔE = -18 ± 1 kcal/mol

* * *

C=C(O/C(O)=C\Br)N(C)C
- CC(=O)N(C)C.O=C=CBr: ΔE = -9 ± 1 kcal/mol
- C=C(OC(=O)CBr)N(C)C: ΔE = -22 ± 1 kcal/mol
- [CH2-]/[N+](C)=C(\C)O/C(O)=C\Br: ΔE = 32 ± 1 kcal/mol
- CN(C)C1(Br)CC=C(O)O1: ΔE = -25 ± 1 kcal/mol
- C[NH+](C)[C-]1CC(Br)C(=O)O1: ΔE = 17 ± 1 kcal/mol
- [CH-]=C(O/C(O)=C\Br)[NH+](C)C: ΔE = 60 ± 1 kcal/mol

* * *

CC1(CN)NO1
- CC(=O)NCN: ΔE = -62 ± 1 kcal/mol
- C[C@]1(O)N[C@H]1N: ΔE = -29 ± 1 kcal/mol
- C=C(CN)NO: ΔE = 2 ± 1 kcal/mol
- C/C(=C/N)NO: ΔE = -3 ± 1 kcal/mol
- C/C(=C\N)NO: ΔE = -2 ± 1 kcal/mol

* * *

CCC(N)(O)C[SiH3]
- C=C(N)CC.O[SiH3]: ΔE = -6 ± 1 kcal/mol
- CCC(=O)C[SiH3].N: ΔE = 5 ± 1 kcal/mol
- CCC(=N)C[SiH3].O: ΔE = 10 ± 1 kcal/mol
- CC/C(N)=C\[SiH3].O: ΔE = 12 ± 1 kcal/mol
- CCC(N)=O.C[SiH3]: ΔE = -5 ± 1 kcal/mol

* * *

O=C(O)C1=NCCNC1
- [O-]/C(O)=C1\C[NH+]=CCN1: ΔE = 36 ± 1 kcal/mol
- OC(O)=C1C=[NH+]CC[N-]1: ΔE = 56 ± 2 kcal/mol
- C=NCC(N=C)C(=O)O: ΔE = 19 ± 1 kcal/mol
- C=N/C(C[NH+]=C)=C(/[O-])O: ΔE = 56 ± 1 kcal/mol
- C1=NCCNC1.O=C=O: ΔE = -4 ± 1 kcal/mol
- OC(O)=C1CNCC=N1: ΔE = 15 ± 1 kcal/mol
- C=NC/C(=N\C)C(=O)O: ΔE = 20 ± 1 kcal/mol

* * *

CC12N=CC=C1OCO2
- CC12C=CN=C1OCO2: ΔE = 0 ± 1 kcal/mol
- CC1=NC=CC12OCO2: ΔE = 12 ± 1 kcal/mol
- Cn1ccc2c1OCO2: ΔE = 5 ± 1 kcal/mol
- C[C@]12NC=C[C@]13O[C@@H]3O2: ΔE = 28 ± 1 kcal/mol

* * *

C=C(NO)C(=S)C1CCS1
- C=C(NO)C(=S)/C=C/CS: ΔE = 0 ± 1 kcal/mol
- N=C(CO)C(=S)C1CCS1: ΔE = -36 ± 1 kcal/mol

* * *

C=C(BO)CCC
- C=C1CCCB1O.[H][H]: ΔE = 15 ± 1 kcal/mol
- C=C.C=C(C)BO: ΔE = 25 ± 1 kcal/mol
- CCCC1(C)BO1: ΔE = 26 ± 1 kcal/mol
- CCCC1CB1O: ΔE = 19 ± 1 kcal/mol
- OBC1CCCC1: ΔE = -10 ± 1 kcal/mol
- C=C(BOC)CC: ΔE = 12 ± 1 kcal/mol

* * *

C=C(C(=O)ON)C1(C)CN1
- C/C(C=N)=C(/C)C(=O)ON: ΔE = -16 ± 1 kcal/mol
- C=C(C(=O)ON)C(C)C=N: ΔE = -13 ± 1 kcal/mol
- C=C(C(=O)ON)C1(C)[CH-][NH2+]1: ΔE = 49 ± 1 kcal/mol
- C=C(C(=O)ON)/C(C)=N\C: ΔE = -9 ± 1 kcal/mol
- C=C(CN)C(=C)C(=O)ON: ΔE = -8 ± 1 kcal/mol

* * *

C=C(CN)C(=O)OC(O)S
- C=C(CN)C(=O)O.O=CS: ΔE = 3 ± 1 kcal/mol
- C=C(CN)C(=O)OC=S.O: ΔE = 12 ± 1 kcal/mol
- C=C(CN)C(=O)OC=O.S: ΔE = 8 ± 1 kcal/mol

* * *

CC1[NH+](C)[B-]12[SiH2]OC2=O
- CNB1C(=O)O[SiH2]C1C: ΔE = -51 ± 1 kcal/mol
- CC1N(C)[B-]1(C#[O+])[SiH2]O: ΔE = 5 ± 1 kcal/mol
- CC1B([SiH2]OC=O)N1C: ΔE = 3 ± 1 kcal/mol

* * *

C=C=N/C(N)=N/C
- CN1C[C]N=C1N: ΔE = 19 ± 1 kcal/mol
- C#C/N=C(/N)NC: ΔE = 2 ± 1 kcal/mol
- CC#N.CN=C=N: ΔE = -8 ± 1 kcal/mol
- C#CN/C(N)=N/C: ΔE = 14 ± 1 kcal/mol